Calculated barriers (gas phase, electronic energies; relative to separate molecules; ±4 kJ/mol)

Reactions of FB(F)F.O=C(Cl)Cc1ccccc1

| product | barrier (kJ/mol) |
|---|---|
| FB(F)OC(F)(Cl)Cc1ccccc1 | 101 |